Lowest calculated barriers found (gas phase, no zero-point energy; products apart; closed-shell steps only; machine-learned potential, ±2 kJ/mol)

{
 "reactant": "COC(=O)OCOc1ccccc1",
 "reactions_kj_mol": [
  {
   "product": "C=O.COC(=O)C1C=CC=CC1=O",
   "barrier": 266,
   "reaction_energy": 159,
   "type": "loss of formaldehyde"
  },
  {
   "product": "COC=O.O=COc1ccccc1",
   "barrier": 355,
   "reaction_energy": 35
  },
  {
   "product": "C=O.CC1C=CC=CC1=O.O=C=O",
   "barrier": 359,
   "reaction_energy": 79
  },
  {
   "product": "CO[C]O.O=COc1ccccc1",
   "barrier": 436,
   "reaction_energy": 216
  },
  {
   "product": "COC(=O)OCOC1=CC=C=CC1",
   "barrier": 472,
   "reaction_energy": 319
  }
 ]
}

{
 "reactant": "CP(C)COC(=O)OCCC(=O)O",
 "reactions_kj_mol": [
  {
   "product": "C=CC(=O)O.CP(C)COC(=O)O",
   "barrier": 188,
   "reaction_energy": 64
  },
  {
   "product": "CP(CO)CC(=O)OCCC(=O)O",
   "barrier": 392,
   "reaction_energy": 20
  }
 ]
}